Calculated reactions, lowest barriers found (gas phase, no zero-point energy; products apart; closed-shell steps only; from a machine-learned potential)

From CCC(=C=CS)SCC=S

| product | barrier (kcal/mol) | reaction energy (kcal/mol) |
|---|---|---|
| C=CS/C(=C/S)C(=S)CC | 14 ± 1 | -17 ± 1 |
| C=CS/C(=C\S)C(=S)CC | 14 ± 1 | -17 ± 1 |
| CC/C(=C\C=S)SCC=S | 44 ± 1 | -17 ± 1 |
| CCC#CC=S.S=CCS | 45 ± 1 | 22 ± 1 |
| CCC1(/C=C\S)S[C]CS1 | 48 ± 2 | 8 ± 1 |
| C=C.S=CCSC#CCS | 62 ± 1 | 32 ± 1 |

From CCC(O)(C=O)C(C)C

| product | barrier (kcal/mol) | reaction energy (kcal/mol) |
|---|---|---|
| C=CC.CC/C(O)=C\O | 66 ± 1 | 37 ± 1 |
| CCC(=O)C(C)C.[C-]#[O+].[H][H] | 69 ± 1 | 23 ± 1 |
| C/C=C(/C=O)C(C)C.O | 74 ± 1 | 11 ± 1 |
| CC.CC(C)C(O)=C=O | 75 ± 1 | 34 ± 1 |
| CCC.CCC(=O)C=O | 92 ± 1 | 16 ± 1 |
| CC.CC(C)C(=O)C=O | 96 ± 1 | 15 ± 1 |

From CO/C=C(C)/C(C)=N\N

| product | barrier (kcal/mol) | reaction energy (kcal/mol) |
|---|---|---|
| COC1[NH2+][N-]C(C)=C1C | 34 ± 1 | 22 ± 1 |